Easiest reactions found, calculated (gas phase, no zero-point energy; reactants and products apart; closed-shell steps only)

CNBCC(C)=O

| product | barrier (kcal/mol) | reaction energy (kcal/mol) | kind |
|---|---|---|---|
| C=C(C)OBNC | 34 ± 1 | -10 ± 1 | [1,3] shift of a group |
| CNB1CC(C)O1 | 63 ± 1 | -16 ± 1 |  |
| C=C(O)CBNC | 70 ± 1 | 15 ± 1 | [1,3] hydrogen shift |
| C=BNC.CC=O | 78 ± 1 | 53 ± 1 | loss of acetaldehyde |
| B=NC.CC(C)=O | 85 ± 1 | 34 ± 1 | loss of acetone |

---

C/C=N/CC#N.N=C(O)[C]NN

| product | barrier (kcal/mol) | reaction energy (kcal/mol) | kind |
|---|---|---|---|
| CC(NCC#N)[C-]([NH+]=N)C(=N)O | 11 ± 1 | -37 ± 1 | addition |

---

CO[C@@]1(C)ON2CN[C@@H]1[C@H]2C

| product | barrier (kcal/mol) | reaction energy (kcal/mol) | kind |
|---|---|---|---|
| CO[C@@](C)(O)[C@@H]1NC=N[C@@H]1C | 63 ± 2 | -41 ± 1 |  |

---

CC1=C=CC(N)C(=N)O1

| product | barrier (kcal/mol) | reaction energy (kcal/mol) | kind |
|---|---|---|---|
| CC#C/C=C/N.N=C=O | 28 ± 1 | -21 ± 1 | retro-[4+2] cycloaddition |
| CC(=C=CC=N)O[C]N | 50 ± 1 | 16 ± 1 |  |

---

N[C@@H](C[C@@H]1CN1)N=O

| product | barrier (kcal/mol) | reaction energy (kcal/mol) | kind |
|---|---|---|---|
| N=CCCC(N)N=O | 62 ± 2 | -16 ± 1 |  |

---

C=N/C=C/C(C)C

| product | barrier (kcal/mol) | reaction energy (kcal/mol) | kind |
|---|---|---|---|
| C/N=C/C=C(C)C | 86 ± 1 | -5 ± 1 | [1,5] hydrogen shift |
| C/N=C/[C@@H]1C[C@H]1C | 91 ± 1 | 5 ± 1 |  |

---

C=C/C(Cl)=C(/N)NC

| product | barrier (kcal/mol) | reaction energy (kcal/mol) | kind |
|---|---|---|---|
| C/C=C(Cl)\C(N)=N\C | 26 ± 1 | -6 ± 1 | [1,5] hydrogen shift |
| C=C/C(Cl)=C(/[NH3+])[N-]C | 54 ± 1 | 39 ± 1 | [1,3] hydrogen shift |
| CC/C=C(/Cl)C(=N)N | 66 ± 2 | -12 ± 1 | [1,5] shift of a group |
| C=C=C=C(N)NC.Cl | 77 ± 1 | 38 ± 1 | loss of hydrogen chloride |
| C=CC(C)(Cl)C(=N)N | 77 ± 1 | -11 ± 1 | [1,3] shift of a group |

---

C[SiH2]CCC#CCSC

| product | barrier (kcal/mol) | reaction energy (kcal/mol) | kind |
|---|---|---|---|
| C=C=CCC[SiH2]C.C=S | 44 ± 1 | 27 ± 1 |  |
| C=C=CCSC.C=[SiH]C | 64 ± 1 | 42 ± 1 |  |
| C[S+]1C[C-]1C1CC[SiH2]C1 | 80 ± 2 | 32 ± 1 |  |

---

CC1(C)COCC1=S

| product | barrier (kcal/mol) | reaction energy (kcal/mol) | kind |
|---|---|---|---|
| C[C@@]12COC[C@]1(C)S2 | 56 ± 1 | -2 ± 1 |  |
| C=C(C)COCC=S | 65 ± 1 | 26 ± 1 |  |
| CCC1(C)OCC1=S | 103 ± 1 | 15 ± 1 |  |

---

CCC(O)C(N)N

| product | barrier (kcal/mol) | reaction energy (kcal/mol) | kind |
|---|---|---|---|
| CCC(O)C=N.N | 55 ± 1 | 13 ± 1 | loss of ammonia |
| CCC=C(N)N.O | 78 ± 1 | 9 ± 1 | loss of water |
| CC/C(O)=C\N.N | 82 ± 1 | 18 ± 1 | loss of ammonia |
| CCCO.N=CN | 87 ± 1 | 15 ± 1 |  |
| CC.NC(N)C=O | 90 ± 1 | 17 ± 1 | loss of ethane |
| CCC(=O)C(N)N.[H][H] | 97 ± 1 | 23 ± 1 | loss of hydrogen |

---

C[C@@H](S)C[C@H]1CO1

| product | barrier (kcal/mol) | reaction energy (kcal/mol) | kind |
|---|---|---|---|
| CC(S)CCC=O | 62 ± 2 | -21 ± 1 |  |
| CC1CO1.CC=S | 83 ± 1 | 22 ± 1 |  |

---

C[C@@]1(C=S)NN[C@@H]1CN

| product | barrier (kcal/mol) | reaction energy (kcal/mol) | kind |
|---|---|---|---|
| C/C(=C/S)N/N=C/CN | 25 ± 1 | -18 ± 1 |  |
| C/C(=C/S)NN/C=C/N | 32 ± 1 | -9 ± 1 |  |
| C[C@@]1([C-]=S)[NH2+]N[C@@H]1CN | 57 ± 1 | 52 ± 1 | [1,3] hydrogen shift |